[1,3] shift of a group: 6 computed examples (gas phase, electronic energies; closed-shell steps only; machine-learned potential)

(barrier; kJ/mol)
- COCC(=O)C#CN(C)C=O → COCC#CC(=O)N(C)C=O: 277 ± 3
- OC1=C(F)N(O)CCC1 → OC1(O)CCCN=C1F: 141 ± 3
- COCOC1=C(C)C1 → COCC1(C)CC1=O: 248 ± 1
- C=C1COC1(F)OC → COC1=C(CF)CO1: 215 ± 2
- CC/C(C#CCSC)=C\P → C=C=C(SC)/C(=C/P)CC: 258 ± 9
- CC#C[C@@]1(C)C(=O)CS[C@H]1C → CC1=C=C(C)C(C)SCC1=O: 232 ± 3